Calculated barriers (gas phase, no zero-point energy; relative to separate molecules; machine-learned potential)

{
  "reactant": "N#CC1CP1O.SCC1SS1",
  "reactions_kcal_mol": [
    {
      "product": "N#CC1CP(O)S1.S=CCS",
      "barrier": 27.8,
      "error": 0.8
    },
    {
      "product": "N#C[C@@H]1CP1OS[C@@H](S)CS",
      "barrier": 53.1,
      "error": 2.1
    },
    {
      "product": "N#C[C@@H]1CP1S[C@H](CS)SO",
      "barrier": 57.9,
      "error": 2.1
    }
  ]
}
{
  "reactant": "C=C[C@@H]1CC(=O)[C@H]1C",
  "reactions_kcal_mol": [
    {
      "product": "C/C=C1\\CC=CCO1",
      "barrier": 42.9,
      "error": 0.3,
      "type": "[3,3] sigmatropic shift"
    },
    {
      "product": "C=CC=C.CC=C=O",
      "barrier": 45.3,
      "error": 0.3,
      "type": "retro-[2+2] cycloaddition"
    },
    {
      "product": "C=C/C=C/C.C=C=O",
      "barrier": 46.1,
      "error": 0.3,
      "type": "retro-[2+2] cycloaddition"
    },
    {
      "product": "C=CC(=O)C/C=C/C",
      "barrier": 54.1,
      "error": 0.3
    },
    {
      "product": "C=C=CC/C(O)=C\\C",
      "barrier": 63.3,
      "error": 0.3
    },
    {
      "product": "C=C[C@@H]1C[C@]1(C)C=O",
      "barrier": 74.6,
      "error": 0.3
    },
    {
      "product": "C=CC(C=C=O)CC",
      "barrier": 80.1,
      "error": 0.3
    }
  ]
}